Lowest calculated barriers found (electronic energies, gas phase; reactants and products apart)

reaction, barrier, reaction energy (kJ/mol)
CNSB(C)O.[S-]C1=NC[O+]=C1 >> CNSB(C)OC1OCN=C1S  16 ± 4  -136 ± 4
CNSB(C)O.[S-]C1=NC[O+]=C1 >> CNSB(C)OC1OCNC1=S  112 ± 4  -158 ± 4
CNSB(C)O.[S-]C1=NC[O+]=C1 >> CNSB(O)CC1OCN=C1S  136 ± 4  -172 ± 4
CCC1C=C(N)SCC1 >> C=C.CC/C=C/C(N)=S  198 ± 3  116 ± 3
CCC1C=C(N)SCC1 >> CCC1CCSC(=N)C1  256 ± 3  -19 ± 3
CCC1C=C(N)SCC1 >> C=C.NC1C=CCCS1  285 ± 3  132 ± 3
CCC1C=C(N)SCC1 >> CCC1C=C([NH-])[SH+]CC1  288 ± 3  256 ± 3
CCC1C=C(N)SCC1 >> C=CC(CC)CC(N)=S  292 ± 3  19 ± 3
CCC1C=C(N)SCC1 >> CC[C@H]1CC[C@H]1C(N)=S  310 ± 9  29 ± 3
CCC1C=C(N)SCC1 >> CCC(C=C=N)CCS  327 ± 3  112 ± 3
CCC1C=C(N)SCC1 >> C=CSC(N)/C=C\CC  382 ± 3  117 ± 3
CNCCC=O.OC1CP1O >> CNCC[C@H](O)O[C@@H]1CP1O  151 ± 3  -53 ± 3
NC(=O)n1cnc(=O)s1.S=C1CCNC1 >> NC(O)(N1CCC(=S)C1)n1cnc(=O)s1  161 ± 4  2 ± 4
NC(=O)n1cnc(=O)s1.S=C1CCNC1 >> N=C(OSC1CCNC1)n1cnc(=O)s1  226 ± 4  69 ± 4
NC(=O)n1cnc(=O)s1.S=C1CCNC1 >> CCNCC(=S)NC(=O)n1cnc(=O)s1  343 ± 4  -35 ± 4